Calculated reaction path (gas phase, electronic energies; ±0.6 kcal/mol)

CCOC(C=N)(CN)N=O → CC=O.N=C/C(CN)=N/O (loss of acetaldehyde)

Start (Å)
C -2.67 -0.24 -1.40
C -1.28 0.25 -1.06
O -0.80 -0.58 0.01
C 0.32 -0.13 0.70
C 0.54 -1.17 1.78
N 1.62 -1.20 2.45
C 1.59 0.10 -0.12
N 1.54 1.32 -0.92
N -0.11 1.13 1.45
O 0.82 1.84 1.76
H -3.08 0.34 -2.22
H -3.33 -0.14 -0.54
H -2.64 -1.29 -1.69
H -0.61 0.18 -1.91
H -1.30 1.29 -0.73
H -0.31 -1.84 1.91
H 1.59 -1.95 3.13
H 1.67 -0.76 -0.78
H 2.43 0.06 0.58
H 1.84 2.11 -0.37
H 2.18 1.24 -1.70

Saddle point (Å), 41 kcal/mol above the start
C -2.64 0.28 -1.23
C -1.16 0.28 -1.05
O -0.70 -0.62 -0.20
C 0.44 -0.21 0.82
C 0.50 -1.41 1.72
N 1.45 -2.24 1.64
C 1.75 0.04 0.09
N 1.70 1.05 -0.96
N -0.26 0.79 1.50
O -0.38 1.84 0.69
H -2.95 1.11 -1.85
H -3.13 0.34 -0.27
H -2.96 -0.65 -1.72
H -0.48 0.58 -1.84
H -0.84 1.46 -0.25
H -0.34 -1.48 2.41
H 1.32 -2.99 2.32
H 2.03 -0.91 -0.36
H 2.48 0.25 0.87
H 1.58 1.97 -0.56
H 2.58 1.05 -1.46

Product (Å), -23 kcal/mol from the start
C -2.81 -0.65 -0.91
C -1.63 -0.57 -1.82
O -0.67 -1.30 -1.76
C 0.58 0.30 0.98
C 0.56 -0.40 2.26
N 1.55 -1.12 2.63
C 1.71 0.06 0.01
N 2.09 1.30 -0.69
N -0.46 1.05 0.79
O -0.52 1.73 -0.40
H -2.84 0.27 -0.32
H -2.73 -1.51 -0.26
H -3.72 -0.70 -1.50
H -1.66 0.23 -2.58
H 0.39 1.72 -0.79
H -0.35 -0.26 2.85
H 1.37 -1.54 3.54
H 1.35 -0.65 -0.73
H 2.53 -0.41 0.56
H 2.61 1.91 -0.08
H 2.68 1.08 -1.48

Bond lengths, start to saddle to product (Å; atoms in order): C2-H15 1.09, 1.46, 3.22; O3-C4 1.39, 1.58, 3.41; O10-H15 3.32, 1.11, 0.99


O=C(O)N(CF)CBr → FCNCBr.O=C=O (loss of carbon dioxide)

Start (Å)
O -1.23 -1.97 0.57
C -0.97 -1.06 -0.15
O -1.58 -0.88 -1.34
N -0.02 -0.08 0.16
C 0.86 -0.31 1.26
F 0.48 0.44 2.35
C 0.06 1.15 -0.52
Br 1.04 1.02 -2.25
H -1.02 -0.37 -1.95
H 0.81 -1.36 1.53
H 1.87 -0.01 0.99
H 0.62 1.87 0.07
H -0.91 1.54 -0.80

Saddle point (Å), 42 kcal/mol above the start
O -0.12 -2.06 -1.11
C -0.82 -1.24 -0.62
O -2.07 -1.04 -0.42
N -0.29 0.09 0.08
C 0.49 -0.20 1.26
F 0.63 0.96 1.98
C 0.27 1.09 -0.81
Br 2.01 0.60 -1.53
H -1.56 0.01 0.14
H -0.05 -0.93 1.86
H 1.48 -0.56 0.99
H 0.41 2.02 -0.27
H -0.39 1.22 -1.66

Product (Å), -8 kcal/mol from the start
O -0.26 -2.84 -0.99
C -0.99 -2.04 -1.43
O -1.73 -1.27 -1.87
N -0.27 0.22 0.39
C 0.60 0.09 1.50
F 0.69 1.28 2.24
C 0.10 1.16 -0.61
Br 1.45 0.40 -1.82
H -1.24 0.30 0.65
H 0.23 -0.67 2.17
H 1.60 -0.14 1.15
H 0.57 2.06 -0.23
H -0.75 1.39 -1.24

Changing bonds at start, saddle and product (Å; atoms numbered as listed): C2-N4 1.40, 1.59, 2.99; O3-H9 0.97, 1.29, 3.01; N4-H9 2.35, 1.27, 1.01